Calculated reaction energies (electronic energies, gas phase; products apart; from a machine-learned potential, ±0.02 eV)

**O=C1CNCCS1**
- C=NCCS.[C-]#[O+]: reaction energy 0.98 eV
- C=CNCC(O)=S: reaction energy 0.62 eV
- OC1=CNCCS1: reaction energy 0.58 eV
- OC12CN1CCS2: reaction energy 1.13 eV
- O=C=CNCCS: reaction energy 1.39 eV
- O=CCNCC=S: reaction energy 1.28 eV
- C=CNCC(=O)S: reaction energy 0.53 eV
- C=NCC(=O)SC: reaction energy 0.57 eV